Lowest calculated barriers found (gas phase, electronic energies; reactants and products apart; ±0.5 kcal/mol)

product, barrier, reaction energy (kcal/mol)

Start: C/N=C/CO/N=C/CSC
C=CN(C)C(CSC)N=O	53	16

---

Start: CCC1(NC)CN1
CC/C(CN)=N\C	41	-15
[CH2-]/[NH+]=C(\CC)NC	43	25
[CH2-]/[NH+]=C(/CC)NC	46	24
CCC1=NC1.CN	56	24
CCC1([NH2+]C)[CH-]N1	70	67

---

Start: C#C/C=C1/NO1.CC1CB1O
C#C/C=C1\ON1B(O)C(C)C	28	-63

---

Start: COC1=C=C[C@@H](C)O[C@@]1(N)Cl
COC1=C=CC(C)OC1=N.Cl	12	7